Isomers by computed energy, kJ/mol (gas phase, electronic energies; best shapes found; from a machine-learned potential, ±2 kJ/mol)

CSC(C)C(C)(C)S < CSC(S)C(C)(C)C ≈ CSCCC(C)(C)S < C[SH+]C(C)C(C)(C)[S-]
0, 1, 1, 180

CCc1c[nH]c(Cl)c1 < CCC1=CC(Cl)=NC1 < CCC1C=NC(Cl)=C1 < ClC1=CC2(CC2)CN1
0, 33, 66, 129

BC1=C[C@@]2(C)P[C@@]2(ON)C1 < BC1=CC(=C)C(P)(ON)C1 < B[C@@]12CC(=C)[C@@](P)(C1)ON2 < C=C1[C@@H]2B[C@@H]2C[C@@]1(P)ON
0, 9, 18, 75

N=C(Cl)N=C=S < N=NC(Cl)=C=S < [S-]C1=N[NH+]=C1Cl < S=C1N2NC12Cl
0, 219, 315, 343

C=CCCC#N < C=CCC1=NC1 < C[C@@H]1C[C@]12C=N2
0, 171, 246

CC(=S)C1(C)CCC=N1 < CC(=S)/C(C)=N\C1CC1 < C=C(S)/C(C)=N\C1CC1 < C/C(S)=C(\C)N=C1CC1
0, 112, 126, 169